Calculated reactions, lowest barriers found (electronic energies, gas phase; reactants and products apart; closed-shell steps only; from a machine-learned potential)

Reactions of N=C1CC(CCCCl)S1
  N#CCC(S)CCCCl   Ea = 240 ± 3 kJ/mol, ΔE = -29 ± 3 kJ/mol
  C=CCCCCl.N=C=S   Ea = 252 ± 3 kJ/mol, ΔE = 60 ± 3 kJ/mol  (retro-[2+2] cycloaddition)
  NC1=CC(CCCCl)S1   Ea = 344 ± 3 kJ/mol, ΔE = 44 ± 3 kJ/mol  ([1,3] hydrogen shift)
  CC(CCCCl)SC#N   Ea = 390 ± 3 kJ/mol, ΔE = -17 ± 3 kJ/mol
Reactions of C#N.CC(=O)CF
  C=C(CF)OC=N   Ea = 173 ± 2 kJ/mol, ΔE = 18 ± 2 kJ/mol  (addition)
  C/C(=C/F)OC=N   Ea = 179 ± 2 kJ/mol, ΔE = 16 ± 2 kJ/mol  (addition)
  [C-]#[N+]C(C)(O)CF   Ea = 208 ± 2 kJ/mol, ΔE = 11 ± 2 kJ/mol  (addition)
  C=NO/C(C)=C\F   Ea = 271 ± 2 kJ/mol, ΔE = 170 ± 2 kJ/mol  (addition)
Reactions of CBC.CC(=O)[Si](C)(C)C
  CB(C)OC(C)[Si](C)(C)C   Ea = 9 ± 3 kJ/mol, ΔE = -230 ± 3 kJ/mol  (addition)
  CB(C)C.C[Si](C)(C)C=O   Ea = 135 ± 3 kJ/mol, ΔE = -16 ± 3 kJ/mol
  C.CBC[Si](C)(C)C(C)=O   Ea = 138 ± 3 kJ/mol, ΔE = -26 ± 3 kJ/mol
  C.CBCC(=O)[Si](C)(C)C   Ea = 321 ± 3 kJ/mol, ΔE = -10 ± 3 kJ/mol
Reactions of C=C=C(F)C1NO1
  C=C=C(F)C(N)=O   Ea = 170 ± 9 kJ/mol, ΔE = -297 ± 2 kJ/mol
  O=CNCC#CF   Ea = 190 ± 2 kJ/mol, ΔE = -191 ± 2 kJ/mol
  C=C1N[C@@H]2O[C@]12F   Ea = 202 ± 9 kJ/mol, ΔE = -135 ± 2 kJ/mol